Computed activation energies (gas phase, no zero-point energy; ±0.03 eV)

reactant: C[C@@H](N)[C@@H]1OO[C@H](N=N)C1=O
product: C[C@@H](N)[C@@H]1OOC=C1O.N#N
barrier: 0.60 eV

reactant: C[C@@H](N)[C@@H]1OO[C@H](N=N)C1=O
product: CC(N)C=O.N#N.O=C=CO
barrier: 0.79 eV